Computed reactions and their energies (gas phase, electronic energies; machine-learned potential, ±0.8 kcal/mol)

C[C@]12C[C@H](C1)C(CS)=C(F)O2

| product | reaction energy (kcal/mol) | kind |
|---|---|---|
| C=C(C)C/C=C(/CS)C(=O)F | -15.6 |  |